Computed reactant, transition state and product (electronic energies, gas phase; from a machine-learned potential, ±2 kJ/mol)

CNO[C@@H]([SiH3])[C@@H](C)N → CC(N)C=O.CN[SiH3]

22
reactant, positions in Å
C -2.62 0.35 0.62
N -1.37 0.35 1.37
O -0.47 1.24 0.69
C 0.72 0.52 0.36
Si 1.37 -0.54 1.80
C 0.53 -0.34 -0.89
C 0.13 0.48 -2.10
N 1.78 -1.10 -1.05
H -2.97 1.36 0.40
H -3.37 -0.16 1.23
H -2.49 -0.19 -0.31
H -1.53 0.82 2.25
H 1.45 1.30 0.14
H 2.84 -0.55 1.80
H 0.94 0.10 3.07
H 0.86 -1.92 1.76
H -0.25 -1.07 -0.66
H 0.94 1.16 -2.38
H -0.76 1.07 -1.90
H -0.07 -0.17 -2.96
H 1.66 -1.82 -1.75
H 2.51 -0.49 -1.38

22
transition state, 171 kJ/mol above the reactant
C -2.43 0.05 1.93
N -1.10 0.60 1.67
O -0.76 1.17 -0.01
C 0.47 0.67 -0.18
Si 0.45 -0.49 1.61
C 0.65 -0.26 -1.36
C 0.48 0.47 -2.68
N 1.96 -0.91 -1.20
H -3.17 0.84 1.96
H -2.42 -0.48 2.88
H -2.66 -0.64 1.13
H -0.97 1.49 2.15
H 1.26 1.44 -0.11
H 1.89 -0.25 1.86
H 0.09 -0.83 3.05
H 0.05 -1.72 0.91
H -0.11 -1.04 -1.28
H 1.22 1.27 -2.77
H -0.51 0.92 -2.75
H 0.61 -0.21 -3.53
H 2.15 -1.50 -2.00
H 2.68 -0.21 -1.18

22
product, -181 kJ/mol relative to the reactant
C -1.76 -0.25 1.60
N -0.38 0.06 1.95
O -0.79 2.30 -0.56
C 0.19 1.59 -0.54
Si 0.79 -1.15 2.26
C 0.29 0.28 -1.31
C -0.29 0.44 -2.71
N 1.66 -0.20 -1.23
H -2.18 0.54 0.98
H -2.41 -0.39 2.47
H -1.79 -1.17 1.02
H -0.28 0.95 2.39
H 1.08 1.85 0.05
H 2.09 -0.48 2.44
H 0.52 -1.98 3.46
H 0.81 -2.08 1.11
H -0.34 -0.42 -0.75
H 0.35 1.08 -3.32
H -1.28 0.89 -2.66
H -0.36 -0.53 -3.20
H 1.70 -1.20 -1.40
H 2.23 0.24 -1.93

Changing bonds at start, saddle and product (Å; atoms numbered as listed): N2-O3 1.44, 1.80, 3.39; C4-Si5 1.90, 2.13, 3.96; N2-Si5 2.91, 1.90, 1.71


OC1=COCC1 → O=CC1(O)CC1 ([1,3] shift of a group)

12
reactant, positions in Å
O -0.27 1.20 1.89
C -0.27 0.47 0.74
C -1.26 -0.11 0.07
O -0.86 -0.72 -1.10
C 0.58 -0.77 -1.03
C 1.01 0.31 -0.02
H -1.17 1.29 2.21
H -2.32 -0.15 0.29
H 0.87 -1.76 -0.67
H 0.96 -0.62 -2.03
H 1.30 1.25 -0.50
H 1.83 -0.02 0.61

12
transition state, 224 kJ/mol above the reactant
O -0.31 0.89 1.89
C -0.27 0.39 0.63
C -1.39 0.06 -0.14
O -1.33 -0.61 -1.20
C 1.03 -0.83 -0.89
C 1.06 0.39 -0.07
H -1.08 0.54 2.35
H -2.34 0.53 0.16
H 0.96 -1.79 -0.39
H 1.02 -0.80 -1.96
H 1.23 1.30 -0.64
H 1.82 0.31 0.72

12
product, 10 kJ/mol relative to the reactant
O -0.44 -0.22 1.70
C -0.21 -0.04 0.33
C -1.43 0.07 -0.51
O -1.41 0.23 -1.70
C 0.95 -0.79 -0.25
C 1.02 0.70 -0.12
H -0.59 0.63 2.10
H -2.38 -0.01 0.05
H 1.51 -1.38 0.45
H 0.81 -1.20 -1.24
H 0.92 1.29 -1.02
H 1.64 1.10 0.66

Changing bonds at start, saddle and product (Å; atoms numbered as listed): O4-C5 1.44, 2.39, 2.95; C2-C5 2.32, 2.33, 1.50


N=C(CS)CCl → NC1(CCl)CS1

12
reactant, positions in Å
N 0.99 -0.33 1.40
C 0.41 0.01 0.31
C -0.43 -0.91 -0.54
S -2.20 -0.52 -0.38
C 0.53 1.44 -0.12
Cl 1.42 1.52 -1.67
H 0.82 -1.32 1.60
H -0.24 -1.95 -0.28
H -0.20 -0.76 -1.59
H -2.26 -0.70 0.95
H -0.44 1.88 -0.30
H 1.09 2.00 0.61

12
transition state, 230 kJ/mol above the reactant
N 0.51 -0.35 1.42
C 0.20 -0.01 0.15
C -0.55 -0.96 -0.68
S -2.06 -0.43 0.28
C 0.41 1.39 -0.30
Cl 2.04 1.42 -1.04
H 0.64 -1.36 1.46
H -0.30 -2.00 -0.53
H -0.67 -0.69 -1.72
H -0.81 -0.41 1.48
H -0.31 1.70 -1.06
H 0.41 2.07 0.54

12
product, 1 kJ/mol relative to the reactant
N 0.51 -0.54 1.30
C -0.17 -0.06 0.16
C -0.49 -1.00 -0.92
S -2.00 -0.42 -0.08
C 0.18 1.35 -0.22
Cl 1.87 1.46 -0.78
H 0.24 -1.49 1.52
H -0.24 -2.04 -0.76
H -0.37 -0.65 -1.94
H 0.34 0.04 2.11
H -0.45 1.69 -1.03
H 0.08 2.02 0.63

Bond lengths, start to saddle to product (Å; atoms in order): S4-H10 1.34, 1.73, 3.23; N1-H10 3.30, 1.33, 1.01; C2-S4 2.75, 2.30, 1.87